Isomers by computed energy, kcal/mol (electronic energies, gas phase; best shapes found; ±0.6 kcal/mol)

isomer,energy
COCc1ccnc(CO)n1,0.0
OC[C@@H]1N=C[C@H]2COCC2=N1,17.1
COCC1=NC(C=O)NC=C1,22.1

isomer,energy
CC(C)C(Cl)CC(=N)Br,0.0
C=C(N)C(Cl)(Br)C(C)C,7.7
CC(C)[C@@]1(Cl)C[C@@]1(N)Br,15.3

isomer,energy
CC1=C=C(N)S[C@H](C)[C@@H]1C,0.0
C[C@H]1S[C@](C)(C#CN)[C@H]1C,5.9
C=C(C#CN)[C@@H](C)[C@@H](C)S,7.7
CC(=C=C=N)[C@@H](C)[C@@H](C)S,8.8

isomer,energy
OCCc1ccncn1,0.0
OC/C=C1/C=CN=CN1,16.6
O=CCC1=CC=NCN1,22.8
C1=NCC2OCCC2=N1,24.1
O[C@@H]1CC2=NCN=C[C@H]21,39.9